Partners for C=C(C)CN=C=S: lowest calculated barriers found (gas phase, no zero-point energy; relative to separate molecules; machine-learned potential, ±4 kJ/mol)

- cyclopentadiene → C[C@@]1(CN=C=S)C[C@H]2C=C[C@@H]1C2 (barrier 84 kJ/mol, reaction energy -116 kJ/mol)
- vinyl alcohol → C=C(C)C/N=C(/S)CC=O (barrier 100 kJ/mol, reaction energy -36 kJ/mol)
- 2-methoxybutadiene → COC1=CCC(C)(CN=C=S)CC1 (barrier 120 kJ/mol, reaction energy -186 kJ/mol)
- 1-methoxybutadiene → C=C(C)CN1C(=S)CC=CC1OC (barrier 127 kJ/mol, reaction energy -128 kJ/mol)
- hydroxylamine → C=C(C)C/N=C(/S)ON (barrier 167 kJ/mol, reaction energy -7 kJ/mol)
- pyrrole → C=C(C)/C=N\C(=S)C1CC=CN1 (barrier 172 kJ/mol, reaction energy 42 kJ/mol)
- water → C=C(C)CNC(O)=S (barrier 180 kJ/mol, reaction energy -75 kJ/mol)